Computed reactant, transition state and product (gas phase, electronic energies; ±1.3 kcal/mol)

CCN1OC1OC → CCNC(=O)OC

16
reactant, positions in Å
C -0.160 -1.709 -2.190
C -0.698 -1.209 -0.867
N 0.396 -0.686 -0.051
O 0.677 0.741 -0.499
C 0.058 0.443 0.713
O 0.761 0.616 1.862
C 0.698 1.961 2.316
H -0.959 -2.145 -2.787
H 0.281 -0.886 -2.748
H 0.606 -2.464 -2.025
H -1.471 -0.451 -1.022
H -1.123 -2.028 -0.283
H -0.986 0.758 0.780
H -0.338 2.270 2.475
H 1.232 1.995 3.258
H 1.173 2.631 1.601

16
transition state, 41.4 kcal/mol above the reactant
C -0.030 -1.758 -1.967
C -0.842 -1.364 -0.733
N 0.052 -0.973 0.325
O 0.279 1.182 -0.561
C 0.026 0.450 0.567
O 0.875 0.701 1.628
C 0.819 2.047 2.068
H -0.697 -2.134 -2.741
H 0.508 -0.895 -2.356
H 0.690 -2.533 -1.712
H -1.562 -0.584 -0.999
H -1.387 -2.242 -0.377
H -1.013 0.778 0.808
H -0.199 2.312 2.371
H 1.480 2.118 2.924
H 1.150 2.733 1.289

16
product, -77.8 kcal/mol relative to the reactant
C -0.113 -1.637 -1.767
C -1.190 -1.044 -0.873
N -0.677 -0.585 0.403
O -0.015 1.458 -0.364
C -0.041 0.607 0.496
O 0.552 0.731 1.704
C 1.196 1.989 1.906
H -0.542 -1.988 -2.705
H 0.639 -0.883 -1.994
H 0.376 -2.481 -1.279
H -1.651 -0.188 -1.359
H -1.972 -1.774 -0.669
H -0.481 -1.253 1.126
H 0.467 2.796 1.888
H 1.664 1.922 2.882
H 1.941 2.166 1.135

Changing bonds at start, saddle and product (Å; atoms numbered as listed): N3–O4 1.52, 2.34, 2.28; C5–H13 1.09, 1.12, 2.01; N3–H13 2.16, 2.11, 1.00